Calculated reactions (gas phase, no zero-point energy; reactants and products apart; closed-shell steps only)

C1=NC[C@@]2(C1)[C@@H:2]([OH:1])[NH:3]2>>C1=NCC([CH:2]=[O:1])([NH2:3])C1
broken O1-H4, C2-N3; formed N3-H4
barrier 176 ± 2 kJ/mol, reaction energy -81 ± 2 kJ/mol

O[C@H:1]1N[C@:2]12CC=NC2>>O/[CH:1]=[NH+]\[C-:2]1CC=NC1
broken C1-C2
barrier 221 ± 3 kJ/mol, reaction energy 117 ± 2 kJ/mol

O[C@H:1]1[NH:2][C@:3]12CC=NC2>>O/[CH:1]=[N:2]/[CH:3]1CC=NC1
broken C1-C3, N2-H4; formed C3-H4
barrier 265 ± 2 kJ/mol, reaction energy -86 ± 2 kJ/mol

CC(=[O:3])[OH:4].O/C=C/[CH:1]=[O:2]>>CC([O:3][CH:1](/C=C/O)[OH:2])=[O:4]
broken O4-H5; formed C1-O3, O2-H5
barrier 57 ± 2 kJ/mol, reaction energy -21 ± 2 kJ/mol

CC(=[O:3])[OH:4].O=C/[CH:1]=[CH:2]/O>>CC([O:3][CH:2](O)[CH2:1]C=O)=[O:4]
broken O4-H5; formed C1-H5, C2-O3
barrier 123 ± 2 kJ/mol, reaction energy -65 ± 2 kJ/mol

O/C=C/[CH:1]=[O:2].OC([CH3:3])=[O:4]>>O/C=C/[CH:1]([OH:2])[O:4]C(O)=[CH2:3]
broken C3-H5; formed C1-O4, O2-H5
barrier 170 ± 2 kJ/mol, reaction energy 89 ± 2 kJ/mol

FC1=C[CH2:1][CH2:2][N:3]2P[CH:4]12>>F/C(C=[CH2:1])=[CH:4]/P[N:3]=[CH2:2]
broken C1-C2, N3-C4
barrier 175 ± 2 kJ/mol, reaction energy 34 ± 2 kJ/mol

FC1=C[CH2:1]CN2[PH:2][CH:3]12>>FC1=[CH:3]N([PH2:2])C[CH:1]=C1
broken C1-H4, P2-C3; formed P2-H4
barrier 185 ± 2 kJ/mol, reaction energy -9 ± 2 kJ/mol

FC1=CCC[N:1]2P[CH:2]12>>FC1=CCC[N:1]=[PH]=[CH:2]1
broken N1-C2
barrier 189 ± 9 kJ/mol, reaction energy 52 ± 2 kJ/mol

F[C:1]1=[CH:2]CCN2C1[PH:3]2>>F[C@:1]12[C@@H]3N(CC[CH2:2]1)[P:3]32
broken P3-H4; formed C1-P3, C2-H4
barrier 226 ± 9 kJ/mol, reaction energy 18 ± 2 kJ/mol

FC1=[CH:1]C[CH2:2][N:3]2P[CH:4]12>>FC1=[CH:4]P[N:3]=[CH:2]C[CH2:1]1
broken C2-H5, N3-C4; formed C1-H5
barrier 244 ± 2 kJ/mol, reaction energy -56 ± 2 kJ/mol

C1=[C:2]([F:1])[CH:4]2N(CC1)[PH:3]2>>C1=[C:2]=[CH:4]N([PH:3][F:1])CC1
broken F1-C2, P3-C4; formed F1-P3
barrier 325 ± 3 kJ/mol, reaction energy 21 ± 2 kJ/mol

C=CC/[CH:1]=C/[OH:2].[NH2:3][OH:4]>>C=CC[CH2:1]C=[O:2].[NH3+:3][O-:4]
broken O2-H5, O4-H6; formed C1-H6, H5-N3
barrier 87 ± 2 kJ/mol, reaction energy 67 ± 2 kJ/mol

O/C=C/C[CH:1]=[CH2:2].O[NH2:3]>>O/C=C/C[CH:1]([CH3:2])[NH:3]O
broken N3-H4; formed C1-N3, C2-H4
barrier 208 ± 2 kJ/mol, reaction energy -98 ± 2 kJ/mol

O/[CH:2]=[CH:1]\OC(F)(F)F.[OH2:3]>>O[CH:2]([CH2:1]OC(F)(F)F)[OH:3]
broken O3-H4; formed C1-H4, C2-O3
barrier 239 ± 3 kJ/mol, reaction energy -78 ± 3 kJ/mol

CC(=O)O/[CH:1]=[CH:2]/O.[ClH:3]>>CC(=O)O[CH:1]([CH2:2]O)[Cl:3]
broken Cl3-H4; formed C1-Cl3, C2-H4
barrier 134 ± 2 kJ/mol, reaction energy -85 ± 2 kJ/mol

CP(C)/[CH:1]=[CH:2]\O.F[B:3](F)[F:4]>>CP(C)[C@H:1]([C@H:2](O)[F:4])[B:3](F)F
broken B3-F4; formed C1-B3, C2-F4
barrier 99 ± 3 kJ/mol, reaction energy 63 ± 3 kJ/mol

CP(C)/[CH:1]=C\O.F[B:2](F)[F:3]>>CP(C)/[C:1](=C\O)[B:2](F)F.[FH:3]
broken C1-H4, B2-F3; formed C1-B2, H4-F3
barrier 192 ± 3 kJ/mol, reaction energy 93 ± 3 kJ/mol

CO[C:1]#C/N=C\[OH:2]>>CO[CH:1]=C=NC=[O:2]
broken O2-H3; formed C1-H3
barrier 117 ± 2 kJ/mol, reaction energy -50 ± 2 kJ/mol

O/C=N\[C:2]#CO[CH3:1]>>O/C=N\[CH:2]=[C-]\[O+]=[CH2:1]
broken C1-H3; formed C2-H3
barrier 237 ± 2 kJ/mol, reaction energy 157 ± 2 kJ/mol